Computed reactions and their energies (gas phase, electronic energies; reactants and products apart; closed-shell steps only)

From CC(C)(C)OC(=O)F
1. C=C(C)C.O=C(O)F; ΔE 18.8 ± 0.6 kcal/mol
2. C=C(C)C.F.O=C=O; ΔE 8.2 ± 0.6 kcal/mol
3. CC1(C)CC(O)(F)O1; ΔE 17.9 ± 0.6 kcal/mol
4. CC(=O)F.CC(C)=O; ΔE 13.3 ± 0.6 kcal/mol
5. CC(C)(CF)OC=O; ΔE 15.2 ± 0.6 kcal/mol

From C=C/C=C\SC(C=C)OC(C)=O
1. C=CC(C=S)C/C=C\OC(C)=O; ΔE 0.6 ± 0.8 kcal/mol
2. C=CC(C=S)C/C=C/OC(C)=O; ΔE 2.4 ± 0.8 kcal/mol
3. C/C=C\OC(C)=O.C=CC=C=S; ΔE 20.1 ± 0.9 kcal/mol
4. C=C[C@@H](OC(C)=O)S[C@@H]1C=CC1; ΔE 11.1 ± 0.8 kcal/mol
5. C=C=CS/C=C\C=C.CC(=O)O; ΔE 25.1 ± 0.8 kcal/mol
6. C=C=COC(C)=O.C=CCC=S; ΔE 41.1 ± 0.8 kcal/mol
7. C=C[C@@H]1C=C[C@H](OC(C)=O)SC1; ΔE -16.8 ± 0.9 kcal/mol

From C[C@@H]1O[C@H](N)OC1=O
1. CC(OC=N)C(=O)O; ΔE 3.7 ± 0.6 kcal/mol
2. CC1OC1=O.NC=O; ΔE 33.8 ± 0.6 kcal/mol
3. CC(OC=O)C(N)=O; ΔE -7.3 ± 0.6 kcal/mol
4. CC(O)C(=O)OC=N; ΔE 13.1 ± 0.6 kcal/mol
5. CC(C=O)OC(N)=O; ΔE -2.7 ± 0.6 kcal/mol

From C=CC(S/C=C/N)C(F)(F)F
1. NC(C=S)C/C=C/C(F)(F)F; ΔE 0.6 ± 0.8 kcal/mol
2. NC1CC=C(C(F)(F)F)SC1; ΔE -19.2 ± 0.8 kcal/mol
3. C=CC(SCC=N)C(F)(F)F; ΔE 0.8 ± 0.8 kcal/mol
4. C=CC(S/C=C/N)=C(F)F.F; ΔE 26.6 ± 0.8 kcal/mol
5. C=CCC(F)(F)F.N=CC=S; ΔE 18.1 ± 0.8 kcal/mol

From N=C(Cl)C=O.NC(Cl)Br
1. N=C(Cl)[C@@H](O)N[C@@H](Cl)Br; ΔE -12.8 ± 0.6 kcal/mol

From C=C(OCC)OCCC
1. C=C.CCCOC(C)=O; ΔE -10.3 ± 0.4 kcal/mol
2. C=CC.CCOC(C)=O; ΔE -13.1 ± 0.4 kcal/mol
3. CCCOC(=O)CCC; ΔE -36.0 ± 0.4 kcal/mol
4. C=C.C=C(O)OCCC; ΔE 15.5 ± 0.4 kcal/mol
5. CCOC1(C)CCCO1; ΔE -20.1 ± 0.4 kcal/mol

From CCONP(C)CC
1. CCOP(C)(=N)CC; ΔE -55.4 ± 0.6 kcal/mol
2. C=C.CCP(C)NO; ΔE 19.5 ± 0.6 kcal/mol

From C=C(S)C(C#N)C(=S)S
1. C/C(S)=C\C#N.S=C=S; ΔE -14.7 ± 0.6 kcal/mol
2. N#C[C@@H]1C(=S)CS[C@@H]1S; ΔE -11.5 ± 0.6 kcal/mol
3. C=C=S.N=C=CC(=S)S; ΔE 39.5 ± 0.6 kcal/mol
4. C=C1SN[C]C1C(=S)S; ΔE 38.4 ± 0.7 kcal/mol